Isomers, calculated energies in kJ/mol (gas phase, electronic energies; best shapes found; from a machine-learned potential, ±3 kJ/mol)

CC[C@@H]1CN[C@](C)(N)SC1 < CCC(CS)CNC(C)=N < CC[C@@H]1CN[C@](C)(SN)C1 < CCC(CN)CSC(C)=N < C=NC(C)(N)SCCCC
0, 14, 35, 47, 85

CNC(=S)SCC(C)C < CC(C)CN(C)C(=S)S < C/N=C\SSCC(C)C < C/N=C(/S)SCC(C)C
0, 24, 49, 60